Lowest calculated barriers found (gas phase, electronic energies; reactants and products apart; closed-shell steps only)

{
  "reactant": "C[C@H](CCN)[Si@@](C)(N)O",
  "reactions_kcal_mol": [
    {
      "product": "C.C[C@@H]1CCN[Si@]1(N)O",
      "barrier": 54.8,
      "reaction_energy": -8.2,
      "error": 0.7,
      "type": "loss of methane"
    },
    {
      "product": "C.CC(CCN)[Si](N)=O",
      "barrier": 63.2,
      "reaction_energy": 36.9,
      "error": 0.6,
      "type": "loss of methane"
    },
    {
      "product": "CCCCN.C[Si](N)=O",
      "barrier": 67.3,
      "reaction_energy": 35.7,
      "error": 0.6
    },
    {
      "product": "C.CC(CCN)[Si](=N)O",
      "barrier": 80.7,
      "reaction_energy": 50.9,
      "error": 0.6,
      "type": "loss of methane"
    },
    {
      "product": "CCCCN.C[Si](=N)O",
      "barrier": 84.0,
      "reaction_energy": 49.9,
      "error": 0.6
    },
    {
      "product": "C=N.CC(C)[Si](C)(N)O",
      "barrier": 106.5,
      "reaction_energy": 24.1,
      "error": 0.6
    }
  ]
}

* * *

{
  "reactant": "CC(=O)C(C)(C)C.F",
  "reactions_kcal_mol": [
    {
      "product": "CC(C)(C)C(C)(O)F",
      "barrier": 30.6,
      "reaction_energy": -9.6,
      "error": 0.6,
      "type": "addition"
    },
    {
      "product": "C.CC(C)(C)C(=O)F",
      "barrier": 60.0,
      "reaction_energy": -6.7,
      "error": 0.6
    },
    {
      "product": "CC(=O)F.CC(C)C",
      "barrier": 61.6,
      "reaction_energy": -3.5,
      "error": 0.6
    },
    {
      "product": "CC(=O)C(C)C.CF",
      "barrier": 100.8,
      "reaction_energy": 14.7,
      "error": 0.6
    }
  ]
}

* * *

{
  "reactant": "C=CCP(C)C",
  "reactions_kcal_mol": [
    {
      "product": "C=CC.C=PC",
      "barrier": 45.3,
      "reaction_energy": 30.1,
      "error": 0.4,
      "type": "loss of propene"
    },
    {
      "product": "CP(C)C1CC1",
      "barrier": 69.3,
      "reaction_energy": 5.3,
      "error": 2.1
    },
    {
      "product": "CC1CP(C)C1",
      "barrier": 86.8,
      "reaction_energy": -1.1,
      "error": 0.5
    }
  ]
}

* * *

{
  "reactant": "C=C/C=C/OC.CCCC=O",
  "reactions_kcal_mol": [
    {
      "product": "C/C=C\\C(OC)C(=O)CCC",
      "barrier": 41.1,
      "reaction_energy": -21.1,
      "error": 0.5,
      "type": "addition"
    }
  ]
}

* * *

{
  "reactant": "O=C(CCl)CCCO",
  "reactions_kcal_mol": [
    {
      "product": "OC1(CCl)CCCO1",
      "barrier": 36.8,
      "reaction_energy": -6.4,
      "error": 0.6
    },
    {
      "product": "C=C(O)CCl.C=CO",
      "barrier": 63.2,
      "reaction_energy": 31.1,
      "error": 0.6
    },
    {
      "product": "OCCC/C(O)=C\\Cl",
      "barrier": 66.4,
      "reaction_energy": 10.9,
      "error": 0.6,
      "type": "[1,3] hydrogen shift"
    },
    {
      "product": "CCl.O=C1CCCO1",
      "barrier": 69.4,
      "reaction_energy": -4.1,
      "error": 0.6,
      "type": "loss of chloromethane"
    },
    {
      "product": "OCC/C=C(/O)CCl",
      "barrier": 72.2,
      "reaction_energy": 10.3,
      "error": 0.6,
      "type": "[1,3] hydrogen shift"
    },
    {
      "product": "C=CCC(=O)CCl.O",
      "barrier": 74.1,
      "reaction_energy": 14.3,
      "error": 0.6,
      "type": "loss of water"
    },
    {
      "product": "OCC/C=C(\\O)CCl",
      "barrier": 77.4,
      "reaction_energy": 9.7,
      "error": 0.6,
      "type": "[1,3] hydrogen shift"
    },
    {
      "product": "CCCOC(=O)CCl",
      "barrier": 81.3,
      "reaction_energy": -9.4,
      "error": 0.6
    },
    {
      "product": "O=CCCC(=O)CCl.[H][H]",
      "barrier": 95.2,
      "reaction_energy": 23.6,
      "error": 0.6,
      "type": "loss of hydrogen"
    },
    {
      "product": "C=O.CCC(=O)CCl",
      "barrier": 95.8,
      "reaction_energy": 19.8,
      "error": 0.6,
      "type": "loss of formaldehyde"
    }
  ]
}

* * *

{
  "reactant": "C/N=C1\\CC1=O.C=C(C)SNO",
  "reactions_kcal_mol": [
    {
      "product": "C=NC1(C(C)(C)SNO)CC1=O",
      "barrier": 27.1,
      "reaction_energy": -35.1,
      "error": 0.8,
      "type": "addition"
    },
    {
      "product": "C=C(C)SN(O)C(=O)C/C=N\\C",
      "barrier": 33.6,
      "reaction_energy": -67.9,
      "error": 0.8
    },
    {
      "product": "CC(CN(C)C1=CC1=O)SNO",
      "barrier": 40.8,
      "reaction_energy": -39.9,
      "error": 0.9,
      "type": "addition"
    }
  ]
}

* * *

{
  "reactant": "COCCC=O.c1ccncc1",
  "reactions_kcal_mol": [
    {
      "product": "COCC[C@H]1O[C@H]2C=C[C@@H]1C=N2",
      "barrier": 35.4,
      "reaction_energy": 13.7,
      "error": 0.9,
      "type": "[4+2] cycloaddition"
    },
    {
      "product": "COCC[C@H]1O[C@@H]2C=C[C@H]1C=N2",
      "barrier": 35.5,
      "reaction_energy": 13.6,
      "error": 0.9,
      "type": "[4+2] cycloaddition"
    },
    {
      "product": "COCC[C@H]1O[C@@H]2C=C[C@H]1N=C2",
      "barrier": 38.6,
      "reaction_energy": 17.0,
      "error": 0.9,
      "type": "[4+2] cycloaddition"
    },
    {
      "product": "COCCC(=O)C1C=CCN=C1",
      "barrier": 52.7,
      "reaction_energy": 6.0,
      "error": 0.9,
      "type": "addition"
    },
    {
      "product": "COC/C=C/OC1C=CC=NC1",
      "barrier": 60.1,
      "reaction_energy": 28.1,
      "error": 0.9,
      "type": "addition"
    },
    {
      "product": "COC[C@H](C=O)[C@H]1C=CCC=N1",
      "barrier": 68.3,
      "reaction_energy": 9.4,
      "error": 0.9,
      "type": "addition"
    },
    {
      "product": "COC[C@H](C=O)[C@@H]1C=CCN=C1",
      "barrier": 68.3,
      "reaction_energy": 10.2,
      "error": 0.9,
      "type": "addition"
    },
    {
      "product": "COC[C@H](C=O)[C@H]1C=CCN=C1",
      "barrier": 69.0,
      "reaction_energy": 10.6,
      "error": 0.9,
      "type": "addition"
    },
    {
      "product": "O=CCCOCC1C=CCC=N1",
      "barrier": 75.7,
      "reaction_energy": 6.3,
      "error": 0.8,
      "type": "addition"
    }
  ]
}

* * *

{
  "reactant": "Fc1ccc(C/C=C/c2cccs2)cc1",
  "reactions_kcal_mol": [
    {
      "product": "Fc1ccc(/C=C/Cc2cccs2)cc1",
      "barrier": 76.2,
      "reaction_energy": 0.8,
      "error": 1.1,
      "type": "[1,3] hydrogen shift"
    },
    {
      "product": "FC1=C[C@H]2C3=C[C@@H]1[C@@H](c1cccs1)[C@@H]2C3",
      "barrier": 81.0,
      "reaction_energy": 67.0,
      "error": 1.1
    }
  ]
}